Loss of ethane, calculated reaction energy and barrier (electronic energies, gas phase; products apart; closed-shell steps only)

(reaction energy, barrier; kcal/mol)
CCC(O)/C=C(\C)SC | CC.CS/C(C)=C/C=O | 7 ± 1 | 91 ± 1
CC[C@H](S)/C=C(\N)N[C@H](O)F | CC.N/C(=C\C=S)NC(O)F | 10 ± 1 | 80 ± 1
CCC(C)(O)C(C)=O | CC.CC(=O)C(C)=O | 16 ± 1 | 92 ± 1
CCC(C)(S)CC=S | CC.CC(=S)CC=S | 19 ± 1 | 76 ± 1
CCC(O)/C=C(\C)SC | C=C(/C=C/O)SC.CC | 19 ± 1 | 73 ± 2
C=CCC(F)(CC)PC | C=CC/C(F)=P/C.CC | 23 ± 1 | 91 ± 2
C=C(C)[C@H](F)O[C@@H](N)CC | C=C(C)C(F)OC=N.CC | 15 ± 1 | 104 ± 1
C=NC(O)(F)CC | C=NC(=O)F.CC | 10 ± 1 | 89 ± 1
CCC(CO)C(=C=N)SN | CC.N#C/C(=C/CO)SN | 4 ± 1 | 84 ± 1
CCC(S)(SC)C(=O)O | CC.CSC(=S)C(=O)O | 11 ± 1 | 79 ± 1
CCC(C=O)NPC | CC.CP/N=C/C=O | 21 ± 1 | 110 ± 1
C=COC(/C=C\[SiH3])CC | C=CO/C=C/C=[SiH2].CC | 38 ± 1 | 81 ± 2